Computed reactant, transition state and product (electronic energies, gas phase; from a machine-learned potential, ±0.6 kcal/mol)

N#CC1(CCl)NCS1 → C=[NH+]C([S-])(C#N)CCl (ring opening)

Reactant (Å):
N -2.10 -2.14 -0.94
C -1.29 -1.39 -0.58
C -0.25 -0.48 -0.09
C -0.28 -0.38 1.43
Cl -1.78 0.43 1.96
N -0.22 0.80 -0.80
C 1.23 0.89 -1.01
S 1.45 -0.90 -0.67
H 0.56 0.22 1.77
H -0.24 -1.36 1.88
H -0.64 1.55 -0.27
H 1.51 1.17 -2.02
H 1.77 1.51 -0.28

Transition state (Å), 30.0 kcal/mol above it:
N -1.80 -1.81 -1.32
C -1.03 -1.22 -0.69
C -0.04 -0.45 0.09
C -0.36 -0.47 1.57
Cl -1.92 0.34 1.92
N 0.03 0.93 -0.39
C 0.94 1.08 -1.32
S 1.67 -1.08 -0.18
H 0.42 0.06 2.11
H -0.42 -1.50 1.91
H -0.20 1.67 0.26
H 1.03 0.33 -2.10
H 1.38 2.06 -1.47

Product (Å), at 15.1 kcal/mol:
N -2.05 -1.71 -1.18
C -1.13 -1.24 -0.66
C 0.03 -0.62 0.01
C -0.20 -0.51 1.52
Cl -1.65 0.49 1.93
N 0.01 0.83 -0.51
C 0.97 1.32 -1.17
S 1.55 -1.44 -0.32
H 0.66 -0.05 1.98
H -0.37 -1.50 1.92
H -0.82 1.37 -0.26
H 1.80 0.64 -1.35
H 0.90 2.35 -1.51

Changing bonds at start, saddle and product (Å; atoms numbered as listed): C7-S8 1.83, 2.55, 2.95